Calculated barriers (electronic energies, gas phase; closed-shell steps only)

CN(C)[C@@](O)(F)[C@](C)(F)S
  CN(C)C(=O)C(C)(F)S.F   barrier 111 ± 3 kJ/mol  (loss of hydrogen fluoride)
  CC(F)(S)C(=O)F.CNC   barrier 159 ± 3 kJ/mol  (loss of dimethylamine)
  CC(=S)C(O)(F)N(C)C.F   barrier 224 ± 3 kJ/mol  (loss of hydrogen fluoride)
  C=C(S)C(O)(F)N(C)C.F   barrier 271 ± 3 kJ/mol  (loss of hydrogen fluoride)

---

CC#CC(C=O)CC=O
  CC#CC1=COC(O)C1   barrier 170 ± 2 kJ/mol
  CC#C[C@@H]1C=CO[C@@H]1O   barrier 190 ± 2 kJ/mol
  Cc1cc(CC=O)co1   barrier 241 ± 2 kJ/mol
  C=C=C1[C@@H](CC=O)[C@H]1O   barrier 241 ± 2 kJ/mol
  CC1=C=C(CC=O)CO1   barrier 254 ± 2 kJ/mol
  CC#C/C(=C/O)CC=O   barrier 294 ± 2 kJ/mol  ([1,3] hydrogen shift)
  CC#CC(C=O)/C=C/O   barrier 297 ± 2 kJ/mol  ([1,3] hydrogen shift)
  CC1=CC(C=O)C=CO1   barrier 341 ± 2 kJ/mol

---

CC(=O)OC(CBr)C(F)(F)F
  CC(=O)O.FC(F)(F)/C=C/Br   barrier 233 ± 3 kJ/mol  (loss of acetic acid)
  CC(=O)O.FC(F)(F)/C=C\Br   barrier 243 ± 3 kJ/mol  (loss of acetic acid)
  Br.C=C(OC(C)=O)C(F)(F)F   barrier 288 ± 3 kJ/mol  (loss of hydrogen bromide)
  C=C=O.OC(CBr)C(F)(F)F   barrier 298 ± 3 kJ/mol  (loss of ketene)
  C=C(O)OC(CBr)C(F)(F)F   barrier 325 ± 3 kJ/mol  ([1,3] hydrogen shift)
  CC(=O)OC(Br)CC(F)(F)F   barrier 343 ± 3 kJ/mol
  CC(=O)OC(CBr)=C(F)F.F   barrier 350 ± 3 kJ/mol  (loss of hydrogen fluoride)

---

CC(=O)OC(COC(F)(F)F)c1ccncc1
  CC(=O)O.FC(F)(F)O/C=C\c1ccncc1   barrier 232 ± 5 kJ/mol  (loss of acetic acid)
  CC(=O)OC1C=NC=C/C1=C\COC(F)(F)F   barrier 272 ± 5 kJ/mol  ([3,3] sigmatropic shift)